Calculated barriers (gas phase, electronic energies; closed-shell steps only)

**COC1=CCC1**
→ C=CC(=C)OC: barrier 37 ± 1 kcal/mol  (ring opening)
→ C#COC.C=C: barrier 89 ± 2 kcal/mol  (retro-[2+2] cycloaddition)
**CCC(C)(C)C(=C=O)C(C)=O**
→ C=C(O)C(=C=O)C(C)(C)CC: barrier 67 ± 1 kcal/mol  ([1,3] hydrogen shift)
→ C=C.CC(=O)C(C=O)=C(C)C: barrier 68 ± 1 kcal/mol  (loss of ethylene)
→ C=C(C)CC.CC(=O)C=C=O: barrier 77 ± 1 kcal/mol
→ C=C=O.CCC(C)(C)C=C=O: barrier 77 ± 1 kcal/mol  (loss of ketene)